Calculated reactions, lowest barriers found (gas phase, electronic energies; reactants and products apart; closed-shell steps only)

# O=C=C(O)Cl.OC1=CBCC1

| product | barrier (kJ/mol) | reaction energy (kJ/mol) | kind |
|---|---|---|---|
| OC1=C/C(=C(\O)Cl)OBCC1 | 21 ± 3 | -221 ± 3 |  |
| O=C(Cl)C(=O)C1(O)CBCC1 | 68 ± 3 | -175 ± 3 | addition |
| C=C(O)CCBOC(Cl)=C=O | 82 ± 3 | -109 ± 3 |  |
| O=C=C(Cl)OC1(O)CBCC1 | 143 ± 3 | -39 ± 3 | addition |


# COC(C)(O)Cc1ccc(C)cc1

| product | barrier (kJ/mol) | reaction energy (kJ/mol) | kind |
|---|---|---|---|
| CC(=O)Cc1ccc(C)cc1.CO | 200 ± 2 | +52 ± 2 | loss of methanol |
| CO/C(C)=C/c1ccc(C)cc1.O | 276 ± 2 | +77 ± 2 | loss of water |
| COC(C)=O.Cc1ccc(C)cc1 | 326 ± 2 | -5 ± 2 |  |
| C=C(O)OC.Cc1ccc(C)cc1 | 369 ± 3 | +104 ± 2 |  |
| CO[C@]1(C)C[C@@H]2C=CC(C)=C[C@H]2O1 | 379 ± 2 | +128 ± 2 |  |


# CO[Si]1(C)C(C)=C1O

| product | barrier (kJ/mol) | reaction energy (kJ/mol) | kind |
|---|---|---|---|
| CO/[Si](C)=C(\C)[C]O | 232 ± 2 | +195 ± 9 | ring opening |
| CO[SiH](C)C(C)=C=O | 249 ± 3 | -96 ± 2 |  |
| CC#C[Si](C)(O)OC | 289 ± 2 | -209 ± 2 |  |
| CO[Si@]1(C)C(=O)[C@H]1C | 299 ± 3 | +33 ± 2 |  |
| CO[Si](C)(C)C#CO | 343 ± 2 | -24 ± 2 |  |
| C.CO/[Si-]=C(\C)C#[O+] | 387 ± 2 | +54 ± 2 | loss of methane |


# C=CCC(O)(OC)OC

| product | barrier (kJ/mol) | reaction energy (kJ/mol) | kind |
|---|---|---|---|
| C=CCC(=O)OC.CO | 159 ± 2 | -1 ± 2 | loss of methanol |
| C=CC.COC(=O)OC | 186 ± 2 | -30 ± 2 | loss of propene |
| C=C/C=C(\O)OC.CO | 295 ± 2 | +82 ± 2 | loss of methanol |
| C=CC=C(OC)OC.O | 299 ± 2 | +85 ± 2 | loss of water |
| COC1(OC)CCCO1 | 318 ± 2 | -36 ± 2 |  |